Addition, calculated barrier and reaction energy (gas phase, electronic energies; relative to separate molecules; from a machine-learned potential, ±0.8 kcal/mol)

barrier, reaction energy in kcal/mol
C/C(CN)=N/N.C=C1COC=N1 → C=C1COC(NC/C(C)=N\N)N1: 41.9, -9.7
C=CN(C)N=C.CC1(F)NS1 → C=CN(C)NCN1SC1(C)F: 43.2, -12.6
N#CC1CC1.N=C1NCCO1 → N=C(NC1=NCCO1)C1CC1: 31.1, -13.4
C#CC1=CC1F.NC1=N[SiH2]1 → NC1=N[Si@H]1C=C=C1C[C@@H]1F: 34.6, -44.5
CC/C=C/C=N.CC1C=N1 → CCC(CC=N)N1C=C1C: 41.9, 10.9
C=C1NCPS1.N#CCCP → N=C(CCP)CC1=NCPS1: 17.8, -18.3